Calculated reaction energies (gas phase, electronic energies; from a machine-learned potential, ±0.03 eV)

CN(C#[C:3]N)C[C:2](C)=[CH2:1]>>CN1[C][C@:3]2(N)[CH2:1][C@:2]2(C)C1
formed C1–C3, C2–C3
ΔE -0.40 eV

C=C(C)[CH2:1]N(C)C#[C:2]N>>C=C(C)/[CH:1]=[N+](C)/[C-]=[CH:2]/N
broken C1–H3; formed C2–H3
ΔE 0.79 eV

C[C:2](=[CH2:1])[CH2:3][N:4](C)C#[C:5]N>>C[C:2]1([C:5](N)=C=[N:4]C)[CH2:1][CH2:3]1
broken C3–N4; formed C1–C3, C2–C5
ΔE -0.54 eV

C=C(C)CN(C)C#[C:1][NH2:2]>>C=C(C)CN(C)[C][CH:1]=[NH:2]
broken N2–H3; formed C1–H3
ΔE 0.22 eV